Calculated reaction path (gas phase, electronic energies; from a machine-learned potential, ±0.8 kcal/mol)

CC(C)CC(C#N)c1ccco1 → C=C(C)C.N=C=Cc1ccco1

25
reactant, positions in Å
C 0.70 -0.18 1.28
C 0.14 -1.46 0.63
C -1.18 -1.80 1.19
N -2.19 -2.04 1.69
C -0.21 1.05 1.29
C -0.52 1.58 -0.11
C 0.44 2.13 2.13
C 0.09 -1.42 -0.87
C 1.08 -1.31 -1.79
C 0.44 -1.26 -3.07
C -0.89 -1.35 -2.82
O -1.12 -1.45 -1.48
H 0.95 -0.43 2.31
H 1.63 0.06 0.77
H 0.80 -2.28 0.91
H -1.15 0.76 1.77
H 0.40 1.82 -0.64
H -1.11 2.49 -0.03
H -1.09 0.87 -0.71
H 1.39 2.44 1.70
H -0.20 3.02 2.19
H 0.63 1.79 3.15
H 2.14 -1.26 -1.59
H 0.90 -1.18 -4.04
H -1.76 -1.36 -3.44

25
transition state, 65 kcal/mol above the reactant
C 0.90 0.63 0.74
C 0.28 -1.66 0.56
C -0.90 -1.36 1.17
N -1.74 -0.64 1.64
C -0.17 1.42 1.14
C -0.95 2.14 0.05
C -0.11 2.13 2.48
C 0.35 -1.90 -0.86
C 1.32 -2.42 -1.66
C 0.85 -2.28 -3.01
C -0.37 -1.69 -2.92
O -0.69 -1.45 -1.62
H 1.68 0.38 1.45
H 1.15 0.50 -0.30
H 1.06 -2.10 1.17
H -1.08 0.45 1.48
H -0.48 3.09 -0.20
H -1.97 2.35 0.38
H -1.01 1.53 -0.85
H 0.41 3.09 2.38
H -1.11 2.33 2.86
H 0.42 1.53 3.21
H 2.25 -2.84 -1.34
H 1.34 -2.57 -3.91
H -1.11 -1.40 -3.64

25
product, 38 kcal/mol relative to the reactant
C 1.02 1.57 1.18
C 0.21 -2.60 0.23
C -0.51 -1.66 0.83
N -1.25 -0.87 1.39
C 0.00 2.41 1.40
C -1.05 2.68 0.37
C -0.15 3.14 2.70
C 0.32 -2.72 -1.20
C 1.09 -3.51 -2.00
C 0.76 -3.16 -3.35
C -0.18 -2.19 -3.27
O -0.46 -1.90 -1.97
H 1.77 1.38 1.93
H 1.12 1.05 0.23
H 0.77 -3.28 0.85
H -0.82 0.03 1.59
H -1.06 3.75 0.11
H -2.04 2.43 0.75
H -0.87 2.11 -0.54
H -0.16 4.22 2.53
H -1.11 2.89 3.17
H 0.65 2.90 3.39
H 1.80 -4.25 -1.66
H 1.17 -3.58 -4.25
H -0.72 -1.62 -4.00

Bond lengths, start to saddle to product (Å; atoms in order): C1-C2 1.55, 2.39, 4.35; C5-H16 1.09, 1.37, 2.53; N4-H16 2.99, 1.29, 1.02